[3+2] cycloaddition: 6 computed examples (gas phase, electronic energies; relative to separate molecules; from a machine-learned potential)

reaction energy, barrier in kJ/mol
C=N.C=[N+]=[N-]>>C1CNN=N1  -121 ± 1  57 ± 2
C=[O+][O-].COCC=N>>COCC1NCOO1  -253 ± 2  -30 ± 2
CN=[N+]=[N-].N=Cc1ccc(N)cc1>>CN1N=N[C@@H]2C(C=N)=CC=C(N)[C@@H]21  16 ± 4  135 ± 4
C=N.C=[N+](C)[O-]>>CN1CNCO1  -107 ± 2  45 ± 2
C=[O+][O-].N=CB(O)O>>OB(O)C1COON1  -140 ± 2  45 ± 2
Cc1ccc(C=N)cc1.[N-]=[N+]=N>>Cc1ccc(C2NN=NN2)cc1  -30 ± 4  107 ± 4